[R]CN=C=O with cyclopentadiene (addition): calculated barriers for 6 substituents R (electronic energies, gas phase; relative to separate molecules; lowest routes found; ±0.7 kcal/mol)

R = dihydroxyboryl: C1=CCC=C1.O=C=NCB(O)O → O=C(/N=C\B(O)O)C1CC=CC1

barrier, reaction energy (kcal/mol)
- hydroxy  32.2  -25.3
- fluoro  32.8  -13.1
- 2-hydroxyethyl  33.0  -8.7
- mercapto  33.9  -14.0
- ethynyl  35.0  -9.9
- dihydroxyboryl  37.8  -7.9